Calculated reactions (gas phase, electronic energies; closed-shell steps only; from a machine-learned potential)

Start: C/N=C(/NO)C(C)=S
  C=N/C(NO)=C(/C)S   barrier 152 ± 2 kJ/mol  ([1,5] hydrogen shift)
  C/N=C(/N[O-])C(C)=[SH+]   barrier 170 ± 9 kJ/mol  ([1,5] hydrogen shift)
  CN/C(=N/O)C(C)=S   barrier 190 ± 2 kJ/mol  ([1,3] hydrogen shift)
  C=N/C(=N\O)C(C)S   barrier 207 ± 9 kJ/mol
  C=C(S)/C(=N\C)NO   barrier 249 ± 2 kJ/mol  ([1,3] hydrogen shift)
Start: C[C@H]1[C@H](Br)[C@@H](C)[C@@H]1C=N
  C[C@H]1C=CN[C@@H](C)[C@@H]1Br   barrier 245 ± 9 kJ/mol  ([1,3] shift of a group)
  Br.CC1=C[C@H](C)[C@H]1C=N   barrier 252 ± 3 kJ/mol  (loss of hydrogen bromide)
  C=C[C@H](Br)[C@@H](C)CC=N   barrier 370 ± 3 kJ/mol
  C#N.C[C@H]1C[C@@H](C)[C@@H]1Br   barrier 428 ± 3 kJ/mol  (loss of hydrogen cyanide)